Calculated reaction path (gas phase, no zero-point energy; ±0.6 kcal/mol)

C=C(CC)/C(=C/S)CC → C.C=C(C=S)C(=C)CC (loss of methane)

Start (Å)
C 0.35 1.34 1.86
C -0.01 0.51 0.87
C -1.39 -0.09 0.75
C -2.38 0.32 1.83
C 0.95 0.12 -0.19
C 2.16 -0.34 0.17
S 3.47 -0.89 -0.86
C 0.50 0.22 -1.63
C -0.01 -1.11 -2.22
H -0.33 1.61 2.65
H 1.34 1.77 1.88
H -1.80 0.16 -0.23
H -1.28 -1.18 0.75
H -3.34 -0.16 1.66
H -2.54 1.40 1.82
H -2.03 0.04 2.82
H 2.41 -0.43 1.21
H 2.86 -0.77 -2.04
H 1.33 0.61 -2.22
H -0.28 0.98 -1.69
H -1.04 -1.02 -2.57
H 0.59 -1.43 -3.07
H 0.02 -1.90 -1.48

Saddle point (Å), 62.1 kcal/mol above the start
C 0.25 1.43 1.96
C -0.08 0.68 0.89
C -1.45 0.08 0.70
C -2.46 0.41 1.78
C 0.94 0.38 -0.15
C 2.16 -0.16 0.20
S 3.18 -0.80 -0.98
C 0.62 0.44 -1.52
C 0.59 -1.56 -2.27
H -0.45 1.63 2.75
H 1.25 1.85 2.04
H -1.84 0.41 -0.27
H -1.33 -1.00 0.61
H -3.42 -0.07 1.55
H -2.63 1.48 1.86
H -2.13 0.04 2.75
H 2.39 -0.33 1.25
H 1.78 -1.13 -1.82
H 1.41 0.72 -2.21
H -0.37 0.75 -1.81
H -0.38 -1.18 -2.59
H 1.07 -1.98 -3.15
H 0.43 -2.32 -1.50

Product (Å), 14.3 kcal/mol from the start
C 0.37 1.23 2.07
C -0.08 0.92 0.84
C -1.55 0.91 0.50
C -2.50 1.18 1.66
C 0.86 0.59 -0.25
C 2.23 0.19 0.11
S 3.56 0.35 -0.81
C 0.50 0.59 -1.55
C 0.75 -3.03 -2.04
H -0.31 1.48 2.87
H 1.42 1.26 2.29
H -1.72 1.65 -0.28
H -1.79 -0.05 0.05
H -3.53 1.12 1.32
H -2.34 2.18 2.07
H -2.36 0.46 2.46
H 2.33 -0.27 1.09
H 1.66 -2.50 -1.78
H 1.22 0.33 -2.31
H -0.50 0.84 -1.86
H -0.04 -2.31 -2.24
H 0.92 -3.64 -2.92
H 0.45 -3.67 -1.21

Bond lengths, start to saddle to product (Å; atoms in order): S7–H18 1.34, 1.66, 3.56; C8–C9 1.54, 2.14, 3.66; C9–H18 2.89, 1.35, 1.09